Easiest reactions found, calculated (electronic energies, gas phase; reactants and products apart; from a machine-learned potential)

From O=CO.c1coc(C2CS2)c1

| product | barrier (kJ/mol) | reaction energy (kJ/mol) | kind |
|---|---|---|---|
| O=CO[C@]1([C@H]2CS2)CC=CO1 | 149 ± 3 | 2 ± 3 | addition |
| O=CO[C@H]1CC=C([C@@H]2CS2)O1 | 156 ± 3 | -7 ± 3 | addition |
| O=CO[C@H]1C=C([C@H]2CS2)OC1 | 163 ± 3 | 2 ± 3 | addition |
| O=CO[C@H]1C=CO[C@@H]1[C@@H]1CS1 | 167 ± 3 | 6 ± 3 | addition |
| O=CO[C@H]1CC=C([C@H]2CS2)O1 | 199 ± 3 | -10 ± 3 | addition |
| O=C(O)[C@]1([C@@H]2CS2)C=CCO1 | 201 ± 3 | -18 ± 3 | addition |

From C[C@]1(O)CC[C@@]1(O)Br

| product | barrier (kJ/mol) | reaction energy (kJ/mol) | kind |
|---|---|---|---|
| Br.CC1(O)CCC1=O | 148 ± 3 | 47 ± 3 | loss of hydrogen bromide |
| CC(O)CCC(=O)Br | 299 ± 2 | -69 ± 2 |  |
| CCC(C)(O)C(=O)Br | 316 ± 2 | -75 ± 2 |  |
| CC(=O)CCC(O)Br | 320 ± 2 | -65 ± 2 |  |
| CCC(O)(Br)C(C)=O | 327 ± 2 | -74 ± 2 |  |

From NO.O=CC1CS1

| product | barrier (kJ/mol) | reaction energy (kJ/mol) | kind |
|---|---|---|---|
| NO[C@H](O)[C@H]1CS1 | 147 ± 2 | -58 ± 2 | addition |

From C=CC[SiH3].CC(=N)C12O[S+]1[C-]2C

| product | barrier (kJ/mol) | reaction energy (kJ/mol) | kind |
|---|---|---|---|
| C[C-]1NCC(C[SiH3])C2(C)[S+]3OC132 | 123 ± 4 | -101 ± 4 | [4+2] cycloaddition |
| C=C1SOC1(CCC[SiH3])C(C)=N | 153 ± 4 | -73 ± 4 |  |
| C=C(NC(C)C[SiH3])C12O[S+]1[C-]2C | 170 ± 4 | -62 ± 4 | addition |
| C=CC[SiH2]N/C(C)=C1\OSC1C | 225 ± 4 | -139 ± 4 |  |

From BO.c1csc(C2CS2)c1

| product | barrier (kJ/mol) | reaction energy (kJ/mol) | kind |
|---|---|---|---|
| OB[C@H]1C=C[C@H]([C@H]2CS2)S1 | 166 ± 3 | -62 ± 3 | addition |
| OB[C@]1([C@H]2CS2)C=CCS1 | 175 ± 3 | -59 ± 3 | addition |
| OB[C@]1([C@@H]2CS2)C=CCS1 | 180 ± 3 | -60 ± 3 | addition |

From CC(CF)SOC#N

| product | barrier (kJ/mol) | reaction energy (kJ/mol) | kind |
|---|---|---|---|
| CC(=S)CF.N=C=O | 104 ± 2 | -101 ± 2 | loss of isocyanic acid |
| CC(CF)SN=C=O | 170 ± 9 | -123 ± 2 | [1,3] shift of a group |
| CC(=S)CF.N#CO | 216 ± 2 | 2 ± 2 |  |
| C=CCF.N#COS | 219 ± 2 | 130 ± 2 |  |